Computed reactions, easiest found (electronic energies, gas phase; relative to separate molecules; ±0.8 kcal/mol)

Reactant: C=C(Cl)C=N.Nc1nc[nH]c1O
Product: C=C(Cl)[C@@H](N)[C@]1(N)N=CNC1=O
Reaction energy: -25.4 kcal/mol
Barrier: 7.3 kcal/mol

Reactant: C=C(Cl)C=N.Nc1nc[nH]c1O
Product: C[C@@](Cl)(C=N)[C@]1(N)N=CNC1=O
Reaction energy: -29.6 kcal/mol
Barrier: 16.6 kcal/mol

Reactant: C=C(Cl)C=N.Nc1nc[nH]c1O
Product: N=C[C@@]1(Cl)C[C@@H]2N=C(N)[C@@]1(O)N2
Reaction energy: -17.9 kcal/mol
Barrier: 17.0 kcal/mol

Reactant: C=C(Cl)C=N.Nc1nc[nH]c1O
Product: C=C(Cl)C(N)Oc1[nH]cnc1N
Reaction energy: -13.5 kcal/mol
Barrier: 25.1 kcal/mol

Reactant: C=C(Cl)C=N.Nc1nc[nH]c1O
Product: N=C[C@@H](Cl)C[C@]1(O)NC=NC1=N
Reaction energy: -16.0 kcal/mol
Barrier: 37.6 kcal/mol